Computed reactions and their energies (gas phase, electronic energies; reactants and products apart; machine-learned potential)

reaction, reaction energy (kcal/mol)
BO.O=C=Cc1cccs1>>OBO/C=C\c1cccs1  -58.4 ± 0.7
BO.O=C=Cc1cccs1>>O=C/C=C1/SC=CC1BO  -18.7 ± 0.7
BO.O=C=Cc1cccs1>>O=C=C[C@@H]1C=C[C@@H](BO)S1  -12.5 ± 0.7
BO.O=C=Cc1cccs1>>BOC1CC=C(C=C=O)S1  +5.3 ± 0.7
CN(C)/C=C/Cc1ccccc1.F>>CN(C)C(F)CCc1ccccc1  -17.1 ± 0.9
CN(C)/C=C/Cc1ccccc1.F>>CN(C)/C=C/CC1=CC=CCC1F  +19.9 ± 0.9
CN(C)/C=C/Cc1ccccc1.F>>CN(C)/C=C/C[C@@H]1C=CC=C[C@H]1F  +21.8 ± 0.9
CCOC/C(O)=C/O>>C=C(O)CO.CC=O  +6.4 ± 0.3
CCOC/C(O)=C/O>>C=C.O/C=C(\O)CO  +17.8 ± 0.3
CCOC/C(O)=C/O>>C=C(O)C(C)O.C=O  +12.1 ± 0.3